Calculated reactions, lowest barriers found (gas phase, electronic energies; relative to separate molecules; products apart, ions in contact)

From C=[N+](C)[O-].FC1C=CCC1

| product | reaction energy (kcal/mol) | barrier (kcal/mol) |
|---|---|---|
| CN1C[C@@H]2CC[C@@H](F)[C@@H]2O1 | -33 ± 1 | 11 ± 1 |
| CN(O)CC1(F)C=CCC1 | -24 ± 1 | 46 ± 1 |
| C=NC.F[C@@H]1CC[C@@H]2O[C@H]12 | -19 ± 1 | 46 ± 2 |

From C1=CC(c2cccs2)CC1.O=[O+][O-]

| product | reaction energy (kcal/mol) | barrier (kcal/mol) |
|---|---|---|
| c1csc([C@@H]2CC[C@@H]3OOO[C@@H]32)c1 | -59 ± 1 | 2 ± 1 |
| c1csc([C@@H]2CC[C@H]3OOO[C@H]32)c1 | -60 ± 1 | 4 ± 1 |
| C1=CC2(C3C=CCC3)OOO[S+]2[CH-]1 | -3 ± 1 | 9 ± 2 |
| C1=C/C(=C2/C=CCC2)[S+]=C1.[O-]OO | -10 ± 2 | 12 ± 2 |
| OOO[C@@H]1CC=C[C@H]1c1cccs1 | -48 ± 1 | 21 ± 2 |